Isomers by computed energy, kJ/mol (electronic energies, gas phase; best shapes found; from a machine-learned potential)

CC(=O)CCOC(=S)CCl < C/C(O)=C/COC(=S)CCl < CC(=O)CCO/C(S)=C\Cl
0, 29 ± 3, 65 ± 3

O=NOCOC(=S)CF < O=[N+]([O-])COC(=S)CF < O=NCOC(CF)=S=O < FCC12OCN(OS1)O2
0, 11 ± 3, 83 ± 3, 91 ± 3

N=CC(=S)CC(=O)F < C=C(C=N)SC(=O)F < O=C(F)SC1=CNC1 < FC12NC=C(CO1)S2
0, 17 ± 2, 89 ± 2, 285 ± 2

NC1CC(O)=C(O)C1 < C/C(O)=C(/O)CC=N < C=C(O)C(O)CC=N < CC(N)CC(O)=C=O
0, 39 ± 2, 61 ± 2, 79 ± 2

CC(=O)SCC(C)C < C[C@@H]1CO[C@@](C)(S)C1 < CC(=S)OCC(C)C < C=C(S)OCC(C)C
0, 46 ± 2, 51 ± 2, 123 ± 2

CPC1CCC(=O)O1 < C/P=C/CCC(=O)O < C/P=C\CCC(=O)O < O[C@@]12CC[C@@H](O1)PC2 < CCC(=O)O/C=P/C < CPC(=O)CCC=O < CP1OC1CCC=O < CPC(O)CC=C=O
0, 21 ± 2, 26 ± 2, 43 ± 2, 70 ± 2, 72 ± 2, 93 ± 2, 141 ± 2

O=CCC(=S)OCc1ccncc1 < C=C1C=CN=CC1SC(=O)CC=O < OC1C=C(OCc2ccncc2)S1 < O=CC[C@@H]1OC=C2C=CN=C[C@H]2S1
0, 67 ± 4, 80 ± 4, 96 ± 4

C/[O+]=C/C(C)(C)C < C=[O+]CC(C)(C)C < CC(C)(C)C1C[OH+]1
0, 56 ± 1, 71 ± 1

CC(=O)SCCC(=O)O < CC(=S)OCCC(=O)O < C=C(S)OCCC(=O)O < CC1OCCC(=O)OS1 < C=C1OCCC(O)OS1
0, 55 ± 3, 128 ± 3, 153 ± 3, 239 ± 3

OCCC1(S)OCOc2ccccc21 < OCCC(=S)OCOc1ccccc1 < OC/C=C1/OCO[C@@H]2C=CC=C[C@H]2S1
0, 35 ± 4, 178 ± 4